Calculated start, saddle point and product (electronic energies, gas phase; ±0.4 kcal/mol)

CC#CS → CC1=[C-][SH+]1 (ring closure (ring of 3))

Start (Å)
C -0.5 -1.0 0.3
C 0.1 -0.0 0.0
C 0.9 1.2 -0.3
S -1.3 -2.5 0.7
H 1.3 1.2 -1.3
H 0.2 2.1 -0.3
H 1.6 1.4 0.5
H -2.5 -2.1 0.2

Saddle point (Å), 45.6 kcal/mol above the start
C -0.2 -1.4 -0.9
C 0.2 -0.3 -0.4
C 0.7 1.0 -0.1
S -1.0 -1.8 0.8
H 1.3 1.4 -0.9
H -0.2 1.7 0.1
H 1.3 1.0 0.8
H -2.2 -1.5 0.4

Product (Å), 37.7 kcal/mol from the start
C -0.0 -1.4 -1.1
C 0.1 -0.4 -0.3
C 0.6 0.9 -0.0
S -0.8 -1.6 0.7
H 1.2 1.3 -0.9
H -0.3 1.6 0.1
H 1.2 0.9 0.9
H -2.1 -1.2 0.5

Bond lengths, start to saddle to product (Å; atoms in order): C2–S4 2.90, 2.20, 1.80


NCC#CCCl → C=C=C(Cl)CN ([1,3] shift of a group)

Start (Å)
C 0.4 0.6 0.8
C 0.4 -0.1 -0.2
C 0.3 -0.9 -1.4
C 0.4 1.4 2.0
Cl -0.4 0.6 3.4
N -1.0 -1.4 -1.8
H 0.7 -0.4 -2.2
H 0.9 -1.8 -1.3
H 1.4 1.6 2.3
H -0.1 2.4 1.8
H -1.6 -0.6 -2.0
H -1.4 -1.9 -1.0

Saddle point (Å), 55.4 kcal/mol above the start
C 0.8 1.3 0.3
C 0.5 0.1 -0.2
C 0.2 -1.0 -1.1
C 0.7 1.7 1.5
Cl -0.5 -0.5 1.9
N -1.2 -1.4 -1.3
H 0.6 -0.7 -2.1
H 0.8 -1.8 -0.8
H 1.4 1.6 2.3
H -0.2 2.3 1.8
H -1.7 -0.6 -1.6
H -1.5 -1.6 -0.4

Product (Å), -1.8 kcal/mol from the start
C 0.4 0.8 1.0
C 0.1 -0.4 0.6
C 0.2 -0.9 -0.8
C 0.9 2.0 1.3
Cl -0.7 -1.5 1.7
N -1.1 -1.2 -1.5
H 0.7 -0.2 -1.4
H 0.8 -1.8 -0.8
H 1.9 2.2 1.7
H 0.2 2.9 1.3
H -1.7 -0.4 -1.5
H -1.6 -1.9 -0.9

Bond lengths, start to saddle to product (Å; atoms in order): C4–Cl5 1.79, 2.54, 3.81; C2–Cl5 3.71, 2.46, 1.75


C#CON(C)C(O)F → C=C=O.C=NC(O)F (loss of ketene)

Start (Å)
C -1.2 -0.8 2.2
C -1.2 -0.2 1.2
O -1.2 0.5 0.1
N 0.1 0.8 -0.6
C 1.1 1.1 0.4
C 0.4 -0.4 -1.4
O -0.6 -0.7 -2.3
F 0.7 -1.5 -0.6
H -1.3 -1.4 3.1
H 2.0 1.2 -0.1
H 0.8 2.0 0.9
H 1.2 0.2 1.1
H 1.3 -0.2 -2.0
H -1.5 -0.6 -1.8

Saddle point (Å), 12.2 kcal/mol above the start
C -0.9 -0.7 2.3
C -1.3 -0.4 1.2
O -1.5 -0.0 0.0
N 0.1 0.9 -0.6
C 0.9 0.9 0.5
C 0.4 -0.1 -1.6
O -0.6 -0.4 -2.4
F 0.8 -1.3 -0.9
H -0.6 -1.2 3.2
H 1.9 0.4 0.3
H 1.0 1.9 0.9
H 0.5 0.3 1.4
H 1.3 0.2 -2.1
H -1.4 -0.5 -1.9

Product (Å), -59.1 kcal/mol from the start
C -1.0 -0.8 2.3
C -1.5 -0.7 1.2
O -2.1 -0.6 0.1
N 0.6 1.2 -0.9
C 1.2 1.1 0.3
C 0.7 0.2 -1.8
O -0.5 -0.1 -2.4
F 1.3 -0.9 -1.3
H -0.4 -1.7 2.5
H 1.8 0.2 0.5
H 1.1 1.9 1.0
H -1.1 -0.1 3.1
H 1.4 0.5 -2.6
H -1.1 -0.1 -1.7

Bond lengths, start to saddle to product (Å; atoms in order): O3–N4 1.47, 1.94, 3.39; C5–H12 1.09, 1.14, 3.82; C1–H12 2.90, 1.94, 1.08